Isomers by computed energy, kJ/mol (gas phase, electronic energies; best shapes found; from a machine-learned potential, ±3 kJ/mol)

| isomer | energy |
|---|---|
| CC1=NCN(C(=N)N)C1 | 0 |
| C=NC1(C)CN=C(N)N1 | 19 |
| C=N/C(C)=C\NC(=N)N | 51 |
| CC12CN(CN1)C(=N)N2 | 52 |
| C=NC(C)/C=N/C(=N)N | 88 |
| CC1=NC[NH+](C(=N)[NH-])C1 | 128 |

---

| isomer | energy |
|---|---|
| C=C1CC(C)NS1 | 0 |
| C=C1CCCNS1 | 3 |
| C=CCC(=C)SN | 66 |
| C=CCC(C)=S=N | 127 |
| C=C1CCCS1=N | 127 |